Computed reactions and their energies (electronic energies, gas phase; reactants and products apart; closed-shell steps only)

# CC(=O)O.SC1CO1
  CC(=O)SC1CO1.O   energy change 3.5 ± 0.6 kcal/mol
  CC1(O)CO1.O=CS   energy change 10.4 ± 0.6 kcal/mol

* * *

# CC(=O)O[C@H]1O[C@@H]1Br
  CC(=O)OC(Br)C=O   energy change -17.3 ± 0.6 kcal/mol
  CC(=O)OC(=O)CBr   energy change -30.6 ± 0.6 kcal/mol

* * *

# P[SiH]1CC1
  CC[Si]#[PH2]   energy change 8.3 ± 0.3 kcal/mol
  CC[SiH]=P   energy change -9.1 ± 0.3 kcal/mol
  C=C[SiH2]P   energy change -7.9 ± 0.3 kcal/mol
  C/C=[SiH]\P   energy change 8.9 ± 0.3 kcal/mol
  C=[Si](C)P   energy change -2.0 ± 0.3 kcal/mol

* * *

# CC(=O)N[C@H]1O[C@@H]1Cc1ccccc1
  CC(=O)NC(=O)CCc1ccccc1   energy change -33.5 ± 1.0 kcal/mol